Calculated reaction path (electronic energies, gas phase; machine-learned potential, ±0.6 kcal/mol)

C/C(S)=C(/C#N)C#CF → CC(=S)C(=C=N)C#CF ([1,5] hydrogen shift)

13
reactant, positions in Å
C 0.614 -1.580 0.329
C -0.488 -0.567 0.396
S -1.939 -1.166 1.140
N -2.315 2.352 0.022
C -1.413 1.625 -0.050
C -0.338 0.685 -0.112
C 0.875 1.111 -0.733
C 1.879 1.489 -1.269
F 2.954 1.883 -1.834
H 0.508 -2.323 1.116
H 0.580 -2.096 -0.631
H 1.582 -1.096 0.418
H -2.706 -0.084 0.946

13
transition state, 38.1 kcal/mol above the reactant
C 0.616 -1.520 0.466
C -0.501 -0.505 0.535
S -1.972 -0.974 1.168
N -2.477 1.645 0.306
C -1.347 1.538 -0.060
C -0.219 0.761 -0.082
C 0.969 1.050 -0.805
C 1.981 1.299 -1.398
F 3.059 1.566 -2.032
H 0.484 -2.279 1.229
H 0.596 -2.003 -0.511
H 1.583 -1.034 0.579
H -2.981 0.688 0.344

13
product, 21.0 kcal/mol relative to the reactant
C 0.870 -1.572 0.695
C -0.410 -0.793 0.709
S -1.726 -1.281 1.551
N -2.382 2.019 0.100
C -1.487 1.226 -0.046
C -0.407 0.435 -0.081
C 0.701 0.832 -0.895
C 1.638 1.155 -1.571
F 2.636 1.503 -2.291
H 0.782 -2.446 1.331
H 1.103 -1.880 -0.326
H 1.697 -0.945 1.033
H -3.219 1.981 -0.468

Changing bonds at start, saddle and product (Å; atoms numbered as listed): S3-H13 1.34, 2.11, 4.12; N4-H13 2.63, 1.08, 1.01